Isomers by computed energy, kcal/mol (electronic energies, gas phase; best shapes found; from a machine-learned potential)

COCCC([O-])(CN)OC  0.0
COC[CH-]C(O)(CN)OC  29.0 ± 0.7
COCCC(O)([CH-]N)OC  39.9 ± 0.7

---

BC1=C(O)C(=O)N(S)C1  0.0
BC(=C=O)CN(S)C=O  8.5 ± 0.6
BC1CN(S)C(=O)C1=O  11.4 ± 0.6
B/C=C\N(S)C(=O)C=O  31.8 ± 0.6
BC(C=O)CN([S-])C#[O+]  44.9 ± 0.7

---

CC#CC(=O)NCF  0.0
CC(=C=C=O)NCF  4.9 ± 0.6
C=C=C=C(O)NCF  28.9 ± 0.6

---

COC(C)([O-])CO  0.0
[CH2-]C(O)(CO)OC  39.5 ± 0.3
COC(C)(O)[CH-]O  44.2 ± 0.3

---

O=C(S)CCCCl  0.0
OC1(Cl)CCCS1  0.1 ± 0.5
OC(=S)CCCCl  2.6 ± 0.5

---

C=C(C)CC([O-])(CO)OC  0.0
[CH2-]/C(C)=C/C(O)(CO)OC  25.9 ± 0.4
[CH-]=C(C)CC(O)(CO)OC  48.6 ± 0.4